Isomers, calculated energies in kcal/mol (gas phase, no zero-point energy; best shapes found; ±0.5 kcal/mol)

CC1(C(C)(C)C(=O)O)CC1  0.0
CC1(C)[C@@]2(C)CCO[C@@]12O  23.6
CC1(C)C(=O)C1(C)CCO  36.1

---

C[C@]12C[C@H]1C=NO2  0.0
C=C1CC=CNO1  8.2
C=C(C)/C=C\N=O  16.8
C=C1CC1/C=N\O  23.9
CC1=CC1/C=N\O  33.8
C[C@]12C[C@H]1[C]NO2  34.1
C=C1CC1CN=O  40.8
CC1=C(CN=O)C1  50.5

---

C=C1OCCN(C)C1F  0.0
CC1=C(F)N(C)CCO1  0.4
CN1CCO[C@H]2C[C@]21F  16.2
C=CN(C)[C@]1(F)C[C@@H]1O  19.2
C[NH+]1C[CH-]OC2CC21F  93.2

---

CC1(N)CC(=O)CN1  0.0
CC(=N)CC(=O)CN  7.4
C=C(N)CC(=O)CN  10.8
CC1(N)C=C(O)CN1  11.5
CC1(N)CC(O)=CN1  12.0